Calculated reaction energies (gas phase, electronic energies; products apart; ±0.6 kcal/mol)

Reactions of NC1=C(CO)SC=N[SiH2]1
1. C=C1SC=N[SiH2]C1=N.O; energy change 17 kcal/mol  (loss of water)
2. NC1=C(CO)SCN=[SiH]1; energy change 29 kcal/mol  ([1,3] hydrogen shift)
3. NC1=C2COC(N[SiH2]1)S2; energy change 17 kcal/mol
4. C=C1SC=N[SiH]=C1N.O; energy change 33 kcal/mol  (loss of water)
5. N[C@@H]1[SiH2]N=CS[C@]12CO2; energy change 20 kcal/mol
6. N=C1[SiH2]N[C@@H]2S[C@]12CO; energy change 3 kcal/mol